Computed reactions and their energies (gas phase, no zero-point energy; products in contact)

From CNC(=O)C(=O)OF

| product | reaction energy (kcal/mol) |
|---|---|
| CNC#[O+].O=C=O.[F-] | 14.1 ± 2.1 |
| COC(=N)C(=O)OF | 17.3 ± 0.6 |